Calculated reactions (electronic energies, gas phase; relative to separate molecules)

From CS.O=C(O)c1ccco1

| product | barrier (kJ/mol) |
|---|---|
| CS[C@@H]1C=C[C@@H](C(=O)O)O1 | 165 ± 3 |
| CSC1(C(=O)O)C=CCO1 | 166 ± 3 |
| CSC(O)(O)c1ccco1 | 168 ± 3 |
| CSC1C=C(C(=O)O)OC1 | 199 ± 9 |
| CSC1CC=C(C(=O)O)O1 | 217 ± 3 |
| CSC1(C(=O)O)CC=CO1 | 232 ± 3 |


From CC(=O)NC=O.CN

| product | barrier (kJ/mol) |
|---|---|
| CNC(O)NC(C)=O | 129 ± 2 |
| CNC(C)(O)NC=O | 154 ± 2 |


From C/C=C(/C)C1=COCC=C1

| product | barrier (kJ/mol) |
|---|---|
| C=C/C=C(C=O)/C(C)=C\C | 105 ± 2 |
| C/C=C(/C)C1=CC[C@@H]2O[C@H]12 | 302 ± 2 |